Loss of hydrogen sulfide: 12 computed examples (electronic energies, gas phase; products apart; closed-shell steps only; ±0.6 kcal/mol)

(reaction energy, barrier; kcal/mol)
N#CC/C(F)=C1/CNC1S>>N#CC/C(F)=C1\C=NC1.S  18.1  43.5
C=C1C(N)=C(O)CCC1(O)S>>C=C1C(=O)CCC(O)=C1N.S  7.5  45.8
CC[C@H](Cl)[C@](N)(O)[C@@H](O)S>>CC[C@H](Cl)[C@](N)(O)C=O.S  12.2  47.8
C/C(=C/NS)C(N)N>>CC(C=N)=C(N)N.S  -10.9  47.9
CC(C)/C=C(\O)S>>CC(C)C=C=O.S  12.4  50.0
C=C(C)C(SS)=C(C)C>>C=C(C)C(=S)C(=C)C.S  21.1  51.4
C[C@]1(S)CC[C@H]1CO>>CC1=CCC1CO.S  24.8  63.8
C[C@H]([C@@H](C)O)[C@H](C)S>>C/C=C(\C)C(C)O.S  18.2  66.0
C/C(=C(/N)S)C(C)CO>>CC(=C=N)C(C)CO.S  25.2  67.0
C[C@H]([C@@H](C)O)[C@H](C)S>>C=C[C@H](C)[C@@H](C)O.S  20.0  69.0
C=C(F)[C@H](CS)C[C@H](C)S>>C=CCC(CS)C(=C)F.S  22.3  74.2
O[SiH2]C#CC(O)CSS>>O[SiH2]C#CC(O)C=S.S  25.2  75.1